Calculated relative energies of isomers, eV (electronic energies, gas phase; best shapes found; ±0.03 eV)

| isomer | energy |
|---|---|
| C=N[C@H](F)[C@@H]1CO1 | 0.00 |
| FN1CC=COC1 | 0.83 |
| O=CCC1CN1F | 1.34 |
| FNC/C=C1\CO1 | 2.28 |
| FN1C[C@H]1[C@@H]1CO1 | 2.31 |

| isomer | energy |
|---|---|
| CC(C)=CCNS(C)(=O)=O | 0.00 |
| CC(C)C1CN1S(C)(=O)=O | 0.40 |
| CC(C)C1COS(C)(=O)=N1 | 0.84 |
| CC(C)=CCN=S(C)(=O)O | 1.12 |
| C=S(=O)(O)N1CC1C(C)C | 2.53 |

| isomer | energy |
|---|---|
| CCC(C)(C)O[SiH3] | 0.00 |
| CC(C)(O)CC[SiH3] | 0.98 |
| CCC(C)(C)[OH+][SiH2-] | 2.38 |

| isomer | energy |
|---|---|
| OCC/C=N/c1cccs1 | 0.00 |
| C=C(CO)/N=C1\CC=CS1 | 0.65 |
| OC/C=C/N=C1\CC=CS1 | 0.69 |
| O/C=C\C/N=C1\CC=CS1 | 0.72 |
| OCC1CN1c1cccs1 | 0.81 |
| C1=CS[C@]2(C1)OC[C@H]1CN12 | 0.97 |
| O[C@H]1[C@H]2CN2[C@@]12C=CCS2 | 1.76 |

| isomer | energy |
|---|---|
| C=NCOC(C)=O | 0.00 |
| C/C=N/OC(C)=O | 0.92 |
| CC(=O)ON1CC1 | 1.92 |
| C=C(O)ON1CC1 | 2.95 |

| isomer | energy |
|---|---|
| C=CNc1ccc(C)cc1 | 0.00 |
| Cc1ccc(N2CC2)cc1 | 0.68 |
| CC12C=CC(=NCC1)C=C2 | 2.67 |

| isomer | energy |
|---|---|
| COc1ccc(NC/C=C/Cl)cc1 | 0.00 |
| COc1ccc(N2CC2CCl)cc1 | 0.32 |
| COC1=CC/C(=N\C/C=C\Cl)C=C1 | 0.93 |
| COC1=CC/C(=N\C/C=C/Cl)C=C1 | 0.94 |

| isomer | energy |
|---|---|
| O=C1C[BH-]2[NH2+]CC2C1 | 0.00 |
| CBC(C=O)/C=C\N | 0.96 |
| CBC(C=C=O)CN | 1.30 |

| isomer | energy |
|---|---|
| NC1=CC2CCN=C2C=C1 | 0.00 |
| Nc1ccc(N2CC2)cc1 | 0.34 |
| C=C/N=C1/C=CC(N)=CC1 | 0.72 |
| N=C1C=CC(N2CC2)=CC1 | 1.46 |
| N=C1C=CC(N2CC2)C=C1 | 1.55 |
| N[C@@H]1C=C[C@]2(C=C1)[C@H]1CN12 | 2.41 |

| isomer | energy |
|---|---|
| C[C@]12C[C@H]1[C@@H](CCl)C=C2O | 0.00 |
| CCC(C)C(=O)C#CCCl | 0.79 |
| C=C[C@H](C)[C@@H](O)C#CCCl | 1.38 |
| CC1(C(O)C#CCCl)CC1 | 1.61 |
| CC[C@]1(C)O[C@H]1C#CCCl | 1.64 |